Calculated start, saddle point and product (gas phase, no zero-point energy; ±0.7 kcal/mol)

C/C=C\C(O)(CS)C(C)=O → C=S.CC/C=C(\O)C(C)=O

Start (Å)
C -1.75 -1.02 -2.01
C -1.85 -0.48 -0.62
C -0.89 -0.09 0.22
C 0.60 -0.07 0.02
O 1.03 -0.88 -1.04
C 1.09 1.38 -0.21
S 0.49 2.11 -1.76
C 1.30 -0.57 1.30
C 0.91 -0.01 2.64
O 2.17 -1.41 1.20
H -2.16 -2.03 -2.04
H -2.36 -0.42 -2.68
H -0.73 -1.04 -2.37
H -2.87 -0.37 -0.24
H -1.21 0.32 1.18
H 1.72 -1.45 -0.66
H 0.81 2.03 0.62
H 2.17 1.37 -0.30
H -0.79 2.17 -1.40
H 0.58 1.02 2.59
H 1.75 -0.10 3.32
H 0.09 -0.61 3.03

Saddle point (Å), 38.7 kcal/mol above the start
C -1.65 -0.72 -2.19
C -1.70 0.08 -0.91
C -0.90 -0.16 0.23
C 0.47 -0.44 0.17
O 0.97 -1.17 -0.88
C 1.13 1.44 -0.24
S 0.27 2.18 -1.49
C 1.28 -0.63 1.42
C 0.80 -0.09 2.73
O 2.33 -1.24 1.32
H -2.14 -1.69 -2.05
H -2.18 -0.19 -2.98
H -0.63 -0.90 -2.51
H -2.70 0.42 -0.65
H -1.23 0.28 1.16
H 1.83 -1.50 -0.57
H 1.11 1.92 0.74
H 2.09 1.01 -0.51
H -1.08 1.16 -1.21
H 0.27 0.85 2.63
H 1.66 0.04 3.39
H 0.13 -0.81 3.19

Product (Å), 13.1 kcal/mol from the start
C -1.93 -1.20 -1.71
C -1.43 0.10 -1.09
C -0.72 -0.15 0.21
C 0.56 -0.53 0.28
O 1.32 -0.69 -0.83
C 1.31 2.71 -0.90
S 0.24 3.60 -1.72
C 1.29 -0.80 1.54
C 0.60 -0.69 2.87
O 2.47 -1.10 1.45
H -2.61 -1.72 -1.04
H -2.45 -1.01 -2.65
H -1.09 -1.86 -1.93
H -2.26 0.78 -0.92
H -1.27 -0.05 1.13
H 2.20 -0.96 -0.50
H 1.89 3.13 -0.09
H 1.47 1.66 -1.13
H -0.75 0.60 -1.78
H 0.25 0.33 3.03
H 1.30 -0.97 3.65
H -0.27 -1.34 2.90

Bond lengths, start to saddle to product (Å; atoms in order): C4-C6 1.55, 2.03, 3.53; S7-H19 1.34, 1.71, 3.16; C2-H19 2.96, 1.28, 1.09